Retro-[2+2] cycloaddition, calculated (gas phase, no zero-point energy; products apart; closed-shell steps only)

reaction energy in kcal/mol
- NC1O/C(=C/O)P1O → NC=O.OC=C=PO: 1.0 ± 0.6
- CCCOC1(C)CCO1 → C=C(C)OCCC.C=O: 14.9 ± 0.4
- C=C=C(C)C1(OC)CCO1 → C=C.C=C=C(C)C(=O)OC: -10.1 ± 0.4
- CCC1(OC)CCN1[SiH3] → C=C.CC/C(=N\[SiH3])OC: 4.8 ± 0.6
- CCC1(OC)CCN1[SiH3] → C=C.CC/C(=N/[SiH3])OC: 9.7 ± 0.6
- C[C@H]1C[C@@]2(CO2)C1 → C=C1CO1.C=CC: 29.9 ± 0.3